Loss of formaldehyde, calculated (gas phase, electronic energies; products apart; closed-shell steps only; from a machine-learned potential, ±0.6 kcal/mol)

(barrier, reaction energy; kcal/mol)
O=C(NCO)NB(O)O | C=O.NC(=O)NB(O)O | 61 | 19
COCNC(=O)NCCO | C=O.CNC(=O)NCCO | 78 | 15
O=NC(Cl)(CO)CBr | C=O.O/N=C(\Cl)CBr | 34 | 3
CONC(=O)NC(F)F | C=O.N=C(O)NC(F)F | 55 | -9
NNC(=O)NCO | C=O.N=C(O)NN | 35 | 35
C=C(OCC)POC | C=O.CCOC(C)=P | 53 | 20
CSC/N=C(\NN)SCO | C=O.CSCNC(=S)NN | 14 | 4
CC[C@H](N)NC[C@H](C)CO | C=O.CCCNC(N)CC | 93 | 19
C[C@H](CO)CC[C@@H](C)F | C=O.CCCCC(C)F | 91 | 19
C/C=C(/Cl)CO | C/C=C/Cl.C=O | 90 | 20